[1,4] shift of a group, calculated barrier and reaction energy (electronic energies, gas phase; closed-shell steps only)

barrier, reaction energy in kcal/mol
C#COC1CO1>>[C-]1=COCC=[O+]1  47.0 ± 0.2  +25.7 ± 0.2
COC(C)(F)C(=N)N>>CNC(=[NH2+])C(C)([O-])F  75.2 ± 0.6  +7.5 ± 0.6
NO[SiH2]C1=C(Cl)C1>>ClC1=[C-][SiH2]O[NH2+]C1  45.1 ± 0.5  +21.1 ± 0.5
C=C(C)SCBr>>[CH2-]/[S+]=C(/C)CBr  41.6 ± 0.4  +28.9 ± 0.4